Easiest reactions found, calculated (gas phase, electronic energies; machine-learned potential)

reaction, barrier, reaction energy (kJ/mol)
COC[SiH]1CN1 >> COC[Si-]1C[NH2+]1  187 ± 2  +25 ± 2
COC[SiH]1CN1 >> COC[SiH2]C=N  303 ± 9  -2 ± 2